Calculated reactions (electronic energies, gas phase; products apart; closed-shell steps only; machine-learned potential, ±0.6 kcal/mol)

C[C:1]1(Cl)C=N[O:2][NH:3][CH2:4]1>>C/[C:1](Cl)=C/N=[O:2].[NH:3]=[CH2:4]
broken C1–C4, O2–N3
Ea = 47.2 kcal/mol; energy change 16.5 kcal/mol

C[C:1]1([Cl:2])C=NON[CH2:3]1>>C[C:1]1=[CH:3]NON=C1.[ClH:2]
broken C1–Cl2, C3–H4; formed Cl2–H4
Ea = 52.2 kcal/mol; energy change 19.5 kcal/mol

C1=NONC[C:2]1([CH3:1])[Cl:3]>>C1=NONC[C:2]1=[CH2:1].[ClH:3]
broken C1–H4, C2–Cl3; formed Cl3–H4
Ea = 56.5 kcal/mol; energy change 17.6 kcal/mol

CC1(Cl)[CH:1]=N[O:2][NH:3][CH2:4]1>>CC(Cl)([CH2:1]N=[O:2])[CH:4]=[NH:3]
broken O2–N3, C4–H5; formed C1–H5
Ea = 62.3 kcal/mol; energy change -9.3 kcal/mol

CC1(Cl)CNO[N:2]=[CH:1]1>>CC1(Cl)CNO[NH:2][C:1]1
broken C1–H3; formed N2–H3
Ea = 81.5 kcal/mol; energy change 35.3 kcal/mol